Computed reactions, easiest found (electronic energies, gas phase; reactants and products apart; closed-shell steps only; machine-learned potential)

reaction, barrier, reaction energy (kJ/mol)
CC1(CN)OCC=C1S>>CC1(CN)OCCC1=S  222 ± 3  -11 ± 3
CC1(CN)OCC=C1S>>C=C(CN)/C(S)=C\CO  288 ± 3  61 ± 3
CC1(CN)OCC=C1S>>CN.Cc1occc1S  299 ± 3  33 ± 3
CC1(CN)OCC=C1S>>CC(=C\N)/C(S)=C\CO  300 ± 3  35 ± 3
CC1(CN)OCC=C1S>>C.NCc1occc1S  310 ± 3  20 ± 3
CC1(CN)OCC=C1S>>C[C@@]1(CN)O[C@@H]2C[C@@]21S  311 ± 3  129 ± 3
CC1(CN)OCC=C1S>>C/C(CN)=C(\S)CC=O  316 ± 3  22 ± 3
CC1(CN)OCC=C1S>>CC(CN)OCC=C=S  321 ± 3  103 ± 3
C/C=C(/N=C/C)ONSN>>C[C@@H]1N=C(ONSN)[C@H]1C  143 ± 3  -22 ± 3
C/C=C(/N=C/C)ONSN>>C/C=C(/N=C/C)ON=S.N  198 ± 3  52 ± 3
C/C=C(/N=C/C)ONSN>>C=C/N=C(\CC)ONSN  257 ± 3  -36 ± 3
C/C=C(/N=C/C)ONSN>>C=C/C(=N\CC)ONSN  279 ± 9  -17 ± 3
CC(O)(C#N)CCO>>CC(=O)CCO.[C-]#[NH+]  246 ± 2  109 ± 2
CC(O)(C#N)CCO>>CC1(O)CCOC1=N  265 ± 2  -37 ± 2
CC(O)(C#N)CCO>>C=CC(C)(O)C#N.O  283 ± 2  54 ± 2
CC(O)(C#N)CCO>>C=C(C#N)CCO.O  301 ± 2  51 ± 2
CC(O)(C#N)CCO>>C/C(C#N)=C\CO.O  307 ± 2  51 ± 2
CC(O)(C#N)CCO>>C=CO.CC(O)=C=N  311 ± 2  216 ± 2
CC(O)(C#N)CCO>>C.N#CC(=O)CCO  389 ± 2  60 ± 2
CC(O)(C#N)CCO>>CC(=O)C#N.CCO  398 ± 2  67 ± 2
CC(O)(C#N)CCO>>C=O.CC(C)(O)C#N  403 ± 2  76 ± 2
O=C1C[C@@H]2SC[C@H]12>>C1=CSC1.C=C=O  178 ± 2  110 ± 2
O=C1C[C@@H]2SC[C@H]12>>O=C1C=CC1CS  239 ± 2  14 ± 2
O=C1C[C@@H]2SC[C@H]12>>O=C1CC=CCS1  282 ± 2  -105 ± 2
O=C1C[C@@H]2SC[C@H]12>>OC1=C[C@@H]2SC[C@H]12  336 ± 2  53 ± 2
O=C1C[C@@H]2SC[C@H]12>>O=C=CC1CCS1  351 ± 2  2 ± 2
O=C1C[C@@H]2SC[C@H]12>>OC1=C2CSC2C1  360 ± 2  130 ± 2
C/C=C/C(C)(O)CCSC>>C/C=C/C(C)=C/CSC.O  290 ± 3  37 ± 3
C/C=C/C(C)(O)CCSC>>CCC(CCSC)C(C)=O  312 ± 3  -51 ± 3
C/C=C/C(C)(O)CCSC>>C=CC.CSCCC(C)=O  354 ± 3  48 ± 3
C/C=C/C(C)(O)CCSC>>C/C=C/C(C)=O.CCSC  366 ± 3  33 ± 3
C/C=C/C(C)(O)CCSC>>C.C/C=C/C(=O)CCSC  385 ± 3  25 ± 3
CC(=O)NCC(O)C#N>>C[C@@]1(O)NC[C@@H](C#N)O1  171 ± 3  54 ± 3
CC(=O)NCC(O)C#N>>C/C(O)=N\CC(O)C#N  203 ± 3  59 ± 3
CC(=O)NCC(O)C#N>>C=C(O)C#N.CC(=N)O  256 ± 3  127 ± 3
CC(=O)NCC(O)C#N>>C=NC(C)=O.N=C=CO  285 ± 3  286 ± 3
CC(=O)NCC(O)C#N>>CC(=O)NCC=O.[C-]#[NH+]  287 ± 3  145 ± 3
CC(=O)NCC(O)C#N>>CC(=O)N1CC(O)C1=N  302 ± 3  76 ± 3
CC(=O)NCC(O)C#N>>CC1(O)N=C=C(O)CN1  313 ± 3  274 ± 3
CC(=O)NCC(O)C#N>>CNC(C)=O.N#CC=O  419 ± 3  110 ± 3
CC(=O)NCC(O)C#N>>C=NC(C)=O.N#CCO  438 ± 3  164 ± 3
C#N.C=CC(=O)CC#N>>N#CCC1=CCN=CO1  113 ± 3  -68 ± 3
C#N.C=CC(=O)CC#N>>N#CC/C=C(\O)CC#N  136 ± 3  -90 ± 3
C#N.C=CC(=O)CC#N>>C=CC(=O)C=C=NC=N  173 ± 3  53 ± 3
C#N.C=CC(=O)CC#N>>C/C=C(/CC#N)OC#N  240 ± 3  3 ± 3
C#N.C=CC(=O)CC#N>>N#CC/C=C(/O)CC#N  283 ± 3  -74 ± 3
C/C=C1/SC1F.C=C(Cl)C(C)O>>CC[C@@]1(C/C(Cl)=C(\C)O)S[C@@H]1F  138 ± 4  -166 ± 4
C/C=C1/SC1F.C=C(Cl)C(C)O>>C=C[C@@]1([C@@](C)(Cl)[C@H](C)O)S[C@H]1F  165 ± 4  -128 ± 4
Br.C=CC(=O)CS>>O/C(=C\CBr)CS  27 ± 2  -54 ± 2
Br.C=CC(=O)CS>>C=CC(O)(Br)CS  90 ± 2  -43 ± 2
Br.C=CC(=O)CS>>CC(Br)C(=O)CS  147 ± 2  -90 ± 2
Br.C=CC(=O)CS>>O=C(CS)CCBr  156 ± 2  -86 ± 2
CS/C=C/C(C)=O.FB(F)F>>CC(=O)/C=C/SB(F)F.CF  318 ± 3  191 ± 3
C=CC(=O)CC1CC1.CBC>>CB(C)CCC(=O)CC1CC1  15 ± 3  -150 ± 3
C=CC(=O)CC1CC1.CBC>>C=CC(CC1CC1)OB(C)C  15 ± 3  -216 ± 3
C=CC(=O)CC1CC1.CBC>>CBCC/C=C(\O)CC1CC1  186 ± 3  -46 ± 3
CC(=S)C1C=C1CO>>C/C(S)=C\C=C=CO  166 ± 2  -68 ± 2
CC(=S)C1C=C1CO>>C/C(S)=C1C=C\1CO  275 ± 3  27 ± 2
CC(=S)C1C=C1CO>>C=O.CC(=S)C1C=C1  391 ± 3  92 ± 2